Calculated reactions (gas phase, electronic energies; relative to separate molecules; closed-shell steps only)

Cc1coc([OH:2])c1.Cc1n[nH][nH]c1=[NH:1]>>Cc1coc([O-:2])c1.Cc1n[nH][nH]c1=[NH2+:1]
broken O2–H3; formed N1–H3
barrier -8.8 ± 1.0 kcal/mol

Cc1c[c:3](O)o[cH:2]1.N=c1[nH][nH]nc1[CH3:1]>>CC1=C[C:3](O)([CH2:1]c2n[nH][nH]c2=N)O[CH2:2]1
broken C1–H4; formed C1–C3, H4–C2
barrier 56.9 ± 1.0 kcal/mol

* * *

NCC1=C[O:1][CH2:2][O:3][CH2:4]1>>NCC(C=[O:1])=[CH2:4].[CH2:2]=[O:3]
broken O1–C2, O3–C4
barrier 38.2 ± 0.6 kcal/mol

NC[C:1]1=C[O:2][CH2:3]OC1>>NC[C:1]1(C=[O:2])CO[CH2:3]1
broken O2–C3; formed C1–C3
barrier 73.7 ± 2.1 kcal/mol

NCC1=C[O:1][CH2:2]O[CH2:3]1>>NC/C(C=[O:1])=[CH:3]/O[CH3:2]
broken O1–C2, C3–H4; formed C2–H4
barrier 84.2 ± 2.1 kcal/mol

C1OC[C:2](C[NH2:1])=[CH:3]O1>>C1OC[C:2]2(C[NH:1]2)[CH2:3]O1
broken N1–H4; formed N1–C2, C3–H4
barrier 84.7 ± 0.6 kcal/mol

* * *

CS(=O)(=O)CS[CH2:1][N+](=O)[O-:2]>>CS(=O)(=O)CS/[CH:1]=[N+](\[O-])[OH:2]
broken C1–H3; formed O2–H3
barrier 61.0 ± 0.7 kcal/mol

CS(=O)(=O)CS[CH2:1][N+:2]([O-])=[O:3]>>CS(=O)(=O)CS[CH2:1][O:3][N:2]=O
broken C1–N2; formed C1–O3
barrier 62.2 ± 0.7 kcal/mol

CS(=O)(=O)[CH2:3][S:2][CH2:1][N+:4](=O)[O-:5]>>CS(=O)(=O)[CH2:3][O:5][N:4]=O.[CH2:1]=[S:2]
broken C1–N4, S2–C3; formed C3–O5
barrier 87.1 ± 0.7 kcal/mol

* * *

C[CH2:1][S:2][CH2:3]c1ccc(N)c[cH:4]1>>C[CH:1]=[S:2].NC1=C[CH2:4]C(=[CH2:3])C=C1
broken C1–H5, S2–C3; formed C4–H5
barrier 59.8 ± 0.8 kcal/mol

CCSCc1ccc([NH2:2])[cH:1]c1>>CCSCC1=C[CH2:1]C(=[NH:2])C=C1
broken N2–H3; formed C1–H3
barrier 82.2 ± 0.8 kcal/mol

CCSCc1c[cH:1]c(N)[cH:2]c1>>CCSCC1=C[CH2:1]C(N)=[C:2]=C1
broken C2–H3; formed C1–H3
barrier 106.5 ± 0.8 kcal/mol

* * *

OC1C[BH-:1]2C(S)(C1O)[OH+:2]2>>O[C@@H]1C[B:1]2[C@@](S)([C@@H]1O)[O:2]2.[H:3][H:4]
broken B1–H3, O2–H4; formed H3–H4
barrier 42.2 ± 0.6 kcal/mol

OC1C2(S)[BH-:4]([CH2:3][CH:2]1[OH:1])[OH+:5]2>>O[C@@H]([C@]1(S)[BH:4][O:5]1)[CH:2]=[CH2:3].[OH2:1]
broken O1–C2, C3–B4, O5–H6; formed O1–H6
barrier 51.1 ± 0.7 kcal/mol

OC1C[BH-:1]2[C:2](S)(C1O)[OH+:3]2>>O[C@@H]1C[BH:1][O:3][C@@H:2](S)[C@@H]1O
broken B1–C2, O3–H4; formed C2–H4
barrier 55.8 ± 0.8 kcal/mol

OC1C[BH-:1]2[C:2](S)([OH+:3]2)[CH:4]1[OH:5]>>OC(C/[BH-:1]=[C:2](/S)[OH2+:3])[CH:4]=[O:5]
broken B1–O3, C2–C4, O5–H6; formed O3–H6
barrier 57.4 ± 0.7 kcal/mol

OC1C[BH-:1]2[C:2]([SH:4])(C1O)[OH+:3]2>>O[C@H](C[BH:1][OH:3])[C@@H](O)[CH:2]=[S:4]
broken B1–C2, C2–O3, S4–H5; formed C2–H5
barrier 62.8 ± 2.1 kcal/mol

OC1C[BH-]2[OH+][C:1]2(S)[CH:2]1[OH:3]>>OC(C[BH-]1[OH+][CH:1]1S)[CH:2]=[O:3]
broken C1–C2, O3–H4; formed C1–H4
barrier 88.3 ± 0.8 kcal/mol

* * *

C[NH:1][CH:2](C(=O)CO)[O:3]C>>C/[N:1]=[CH:2]\C(=O)CO.C[OH:3]
broken N1–H4, C2–O3; formed O3–H4
barrier 57.1 ± 0.6 kcal/mol

COC([NH:1]C)[C:2](CO)=[O:3]>>CO[C@H]1[N:1](C)[C@@:2]1(CO)[OH:3]
broken N1–H4; formed N1–C2, O3–H4
barrier 61.1 ± 0.6 kcal/mol

CNC(OC)[C:1](C[OH:3])=[O:2]>>CN[C@H](OC)[C@:1]1([OH:2])C[O:3]1
broken O3–H4; formed C1–O3, O2–H4
barrier 61.6 ± 0.7 kcal/mol

CNC(OC)C(=[O:1])[CH2:2]O>>CNC(OC)/C([OH:1])=[CH:2]\O
broken C2–H3; formed O1–H3
barrier 73.7 ± 0.6 kcal/mol

CN[CH:1](OC)C(CO)=[O:2]>>CN/[C:1](OC)=C(/CO)[OH:2]
broken C1–H3; formed O2–H3
barrier 79.5 ± 0.7 kcal/mol